[1,3] shift of a group, calculated reaction energy and barrier (gas phase, no zero-point energy; closed-shell steps only; from a machine-learned potential)

(reaction energy, barrier; kcal/mol)
NC1CC1=O | C=C1OC1N | -0.6 ± 0.4 | 12.7 ± 0.4
O=C1CC1[N+](=O)[O-] | O=C1CC=[N+]([O-])O1 | -37.3 ± 0.5 | 15.5 ± 0.5
C[C@H]1C=C2OC[C@H]1[C@H](S)O2 | C[C@@H]1[C@H]2COC(=O)[C@@H]1[C@H]2S | -64.9 ± 0.7 | 17.4 ± 0.8
COC(=O)C1CC1=O | COC1=CCC(=O)O1 | -21.2 ± 0.3 | 21.2 ± 0.3
O=C=CC(Br)Br | O=C(Br)/C=C/Br | -12.5 ± 0.5 | 25.5 ± 0.5
C=C(C)C1CC1=O | CC1=CCC(=O)C1 | -43.3 ± 0.3 | 28.6 ± 0.3
OC1C=C(NCC[SiH3])ON1 | O=C(NCC[SiH3])[C@H]1N[C@H]1O | -34.4 ± 0.7 | 33.1 ± 2.2
O=C1CC1[N+](=O)[O-] | O=[N+]([O-])/C=C1\CO1 | 7.6 ± 0.5 | 40.1 ± 2.1
O=C1CC1Br | C=C1OC1Br | 7.7 ± 0.4 | 41.4 ± 2.0
O=C1CC1 | C=C1CO1 | 9.9 ± 0.2 | 42.0 ± 2.0
O=C1CC1B(O)O | OB(O)OC1=CC1 | 1.6 ± 0.5 | 47.0 ± 0.5
BrC1N=CON1 | O=CN1NC1Br | 9.2 ± 0.4 | 48.2 ± 2.0
O=C1CC1[SiH3] | [SiH3]OC1=CC1 | 4.2 ± 0.3 | 48.4 ± 0.4
CSN(C)C#CCN | CN=C=C(CN)SC | -24.8 ± 0.6 | 49.3 ± 2.1
CSCSC(C)SC=N | CSCSC(C)NC=S | -9.6 ± 0.6 | 54.6 ± 0.6
C#COCCC(C)C | CC(C)CCC=C=O | -39.1 ± 0.3 | 56.2 ± 2.0
CC(=O)C1=C(F)OCCCC1 | CC(=O)C1(C(=O)F)CCCC1 | -26.1 ± 0.8 | 59.2 ± 2.1
C#CC1(CC(=C)C)CO1 | C=C(C)CC1=C=COC1 | 11.9 ± 0.4 | 62.4 ± 0.4
O=C1N=COC1(F)Br | O=CN1C(=O)C1(F)Br | 31.7 ± 0.6 | 63.3 ± 0.6
CC(Cl)(C=O)C(Br)=C=O | C/C(Cl)=C(/Br)C(=O)C=O | -1.0 ± 0.6 | 63.6 ± 0.6
C=C(C)[C@H]1CC[C@@H](S)CS1 | C/C1=C/CCC(S)CSC1 | 6.7 ± 0.7 | 65.7 ± 2.1
C/N=N/C1(C)CCCS1 | CC1=NN(C)CCCS1 | 4.0 ± 0.6 | 84.0 ± 0.6